Calculated reactions (gas phase, electronic energies; products apart; machine-learned potential, ±0.7 kcal/mol)

CSC1=C(Cl)C=[CH:1][C:2]1(O)[PH2:3]>>CSC1=[C:2](O)[CH:1]([PH2:3])C=C1Cl
broken C2–P3; formed C1–P3
ΔE = -10 kcal/mol; activation energy 17 kcal/mol

CS[C:1]1=C(Cl)C=C[C:2]1(O)[PH2:3]>>CS[C:1]1([PH2:3])C(Cl)=CC=[C:2]1O
broken C2–P3; formed C1–P3
ΔE = -7 kcal/mol; activation energy 19 kcal/mol

CS[C:1]1=C(Cl)C=[CH:2]C1(O)[PH2:3]>>CS[C@@H:1]1C(Cl)=C[C@@H:2]2[C@@]1(O)[PH:3]2
broken P3–H4; formed C1–H4, C2–P3
ΔE = -3 kcal/mol; activation energy 43 kcal/mol

CSC1=C(Cl)C=[CH:1][C:2]1(P)[OH:3]>>CSC1=[C:2](P)[CH:1]([OH:3])C=C1Cl
broken C2–O3; formed C1–O3
ΔE = 0 kcal/mol; activation energy 46 kcal/mol

CSC1=C(Cl)C=C[C:1]1([OH:2])[PH2:3]>>CSC1=C(Cl)C=C[C:1]1=[PH:3].[OH2:2]
broken C1–O2, P3–H4; formed O2–H4
ΔE = +3 kcal/mol; activation energy 50 kcal/mol

CS[C:1]1=C(Cl)C=C[C:2]1(P)[OH:3]>>CS[C:1]1([OH:3])C(Cl)=CC=[C:2]1P
broken C2–O3; formed C1–O3
ΔE = 0 kcal/mol; activation energy 54 kcal/mol